Calculated relative energies of isomers, kcal/mol (gas phase, electronic energies; best shapes found; ±0.5 kcal/mol)

CNN1CN=C(O)C1F  0.0
C=NC(O)/C(F)=N/NC  15.0
C/N=N\[C@@]1(F)[C@H](O)N1C  42.6
C[NH+](C/N=C/O)/N=[C-]\F  53.3

---

OC(S)C=C=N/C=C/F  0.0
O/C(S)=C\[C]/N=C/CF  6.7
OC(S)C#C/N=C\CF  10.8

---

Cc1ccc(S)s1  0.0
C=C=C(C)C(=S)S  38.9
CC#CCC(=S)S  42.3
CC#CC=C(S)S  45.7
C=C=C1CC1(S)S  70.1
CC1=C2CC2(S)S1  84.7

---

CC(=O)C(O)(S)CO  0.0
COC(C)(O)C(O)=S  7.5
C[C@@]1(O)OC[C@]1(O)S  14.4

---

C[C@@H]1CCC[C@@](O)(Cl)C1  0.0
C[C@@H]1CC[C@@H](Cl)[C@@H](O)C1  3.0
CC(C)CCC(Cl)C=O  19.8
CC(CC=O)CCCCl  20.5

---

C=C([O-])C(O)c1ccc(OC)cc1  0.0
COc1ccc(/C(O)=C(/C)[O-])cc1  1.6
COc1ccc(C([O-])C(C)=O)cc1  5.3
COc1ccc(O/C=C(/C)[O-])cc1  15.5
COc1c[c-]c(C(O)C(C)=O)cc1  21.8
COC1=CC([O-])/C(=C/C(C)=O)C=C1  35.0
COC1=C[C@@H]2O[C@H](C(C)=O)C2=C[CH-]1  52.8

---

C=C(C)[C@@H](F)S[C@@H](C)N  0.0
C=C(C)[C@@H](F)[NH2+][C@H](C)[S-]  25.9
C/C(=C\F)C[NH2+]C(C)[S-]  26.0

---

C=C(BOC)/C(C)=N/C  0.0
C=C1N(C)C1(C)BOC  25.2
C#CC(C)(BOC)NC  25.7
C#C/C(=[NH+]\C)[BH-](C)OC  37.8

---

CC(=N)CC(N)=O  0.0
CC(=N)CC(=N)O  13.6
C=C(N)CC(=N)O  16.6

---

C=C(C)/C=C(\[O-])C(O)CC(=O)O  0.0
C=C(C)CC(=O)C(O)/C=C(/[O-])O  13.1
C=C(C)CC(=O)C([O-])CC(=O)O  17.0
C=C(C)C/C([O-])=C(\O)CC(=O)O  18.5
C=C([CH2-])CC(=O)C(O)CC(=O)O  32.1
C=C(C)CC(=O)O[CH-]CC(=O)O  43.0